Calculated barriers (gas phase, electronic energies; relative to separate molecules; closed-shell steps only; machine-learned potential)

CC#CC(N)=O.OC1OC=C1F
* CC#C[C@]1(N)OC=C(F)[C@H](O)O1, Ea = 274 ± 4 kJ/mol

C=NC1CC/C(=C(\C)O)S1
* C=N/C=C\CC(=S)C(C)O, Ea = 276 ± 9 kJ/mol
* C=C=C1CCC(N=C)S1.O, Ea = 352 ± 3 kJ/mol
* C=NC(S)CC=C=C(C)O, Ea = 373 ± 3 kJ/mol
* C=NC(=S)CC/C=C(\C)O, Ea = 387 ± 3 kJ/mol

C#CC(O)O.CCC(=O)ON
* C=C(O/C(=C\C)ON)C(O)O, Ea = 187 ± 3 kJ/mol